Isomers by computed energy, kJ/mol (gas phase, electronic energies; best shapes found)

CC1=NC(N)(F)CC1 < C=C(C)N(N)C(=C)F < C=C([CH2-])[NH+](N)C(=C)F
0, 246 ± 2, 527 ± 2

---

C[C@H]1CCN[C@](O)(P)[C@@H]1[SiH3] < C[C@H](CCN)[C@H]([SiH3])C(O)=P < CC(CCN)/C([SiH3])=C(/O)P
0, 45 ± 3, 57 ± 3

---

CC(C)(C)NC(N)=O < CC(C)(C)NC(=N)O < CC(C)(C)/N=C(\N)O < CC(C)(C)OC(=N)N < CC(C)(C)[NH2+]C(=N)[O-]
0, 71 ± 2, 74 ± 2, 79 ± 2, 122 ± 2

---

O=C1[C@@H]2C[C@@H]2[C@@H]1N=S < S=NOC1=CCC=C1 < S=NOC1=C[C@H]2C[C@@H]12
0, 25 ± 9, 212 ± 9

---

C=CC=[N+]=C(C)CC < C=CC#[N+]C(C)(C)C < C=CC#[N+]CC(C)C < C=CC1=[N+](C)C1(C)C
0, 7 ± 2, 31 ± 2, 102 ± 2

---

C=C[Si@]1(C)S[C@H]1F < C=C[SiH](C)C(F)=S < C=C/[Si](C)=C(\F)S
0, 51 ± 2, 163 ± 2

---

N#CNC(N)=O < N#C/N=C(\N)O < N#CNC(=N)O < N#C/N=C(/[NH3+])[O-]
0, 21 ± 2, 67 ± 2, 113 ± 2

---

N/C=N/C=N/C(=O)Br < NC/N=C(/Br)N=C=O < NCN=C=NC(=O)Br < NC1N=C1/N=C(\O)Br
0, 29 ± 2, 57 ± 2, 172 ± 2

---

C[C@H]1NP2CC[C@@]1(Cl)O2 < ClC12CCNP(CC1)O2 < C=CC1(Cl)CCP(N)O1 < C=CC(=O)CCP(N)Cl < C=CC(O)(Cl)CCP=N
0, 12 ± 3, 26 ± 3, 27 ± 3, 177 ± 3

---

N/C=C1\CCSCS1 < N=CC1CCSCS1 < CCC(C=N)SC=S < N/C=C\CCSC=S < C1=C\NSCSCC/1 < C=CC(C=N)SCS < NC1C2C[CH-][S+]1CS2
0, 1 ± 2, 49 ± 2, 50 ± 2, 81 ± 2, 89 ± 2, 175 ± 3